[1,3] shift of a group, calculated (gas phase, no zero-point energy; closed-shell steps only; machine-learned potential)

(barrier; eV)
- CC[C@@]1(O)CCB2S[C@@H]21 → CCC(=[OH+])C1S[B-]12CC2: 1.32 ± 0.03
- CC(=C=O)/N=N/CON → CN(CON)N=C=C=O: 3.40 ± 0.03
- CNC(=O)C(N)B(O)O → COC(=N)C(N)B(O)O: 3.63 ± 0.03
- C[C+](CCl)CC(C)(C)C → C[C+](C)CC(C)(C)CCl: 1.16 ± 0.03
- COC(O)C#CN → COC=C=C(N)O: 2.44 ± 0.02
- CCOC(N)(F)SC → CCOC(F)([S-])[NH2+]C: 3.21 ± 0.02
- CNC(=O)C(N)OC(F)(F)F → COC(=N)C(N)OC(F)(F)F: 3.25 ± 0.03
- CNC(=O)C(N)P(C)C → C[NH+](/C([O-])=C/N)P(C)C: 2.98 ± 0.03
- CCC/N=C/SCO → CCCN(C=S)CO: 2.43 ± 0.03
- CNC(=O)C(N)C(F)F → COC(=N)C(N)C(F)F: 3.36 ± 0.03
- CCO/C(F)=C(/O)OC → CCOC(C)(F)C(=O)O: 2.02 ± 0.09
- CNC(=O)C(N)[Si](C)(C)C → CN/C(=C\N)O[Si](C)(C)C: 1.27 ± 0.03
- N[C@@]12CC(=C=O)[C@]1(Br)O2 → NC12CC(=C1Br)C(=O)O2: 2.23 ± 0.03
- O=C=C(F)P1C=NC1 → O=C1C=NCP=C1F: 1.72 ± 0.03
- CC#CC(C)(C)CN → CC(C)=C=C(C)CN: 3.03 ± 0.02